Calculated reactions (electronic energies, gas phase; relative to separate molecules; closed-shell steps only; machine-learned potential)

**CC[C@]12C=C[SiH2]O[C@H]1COC2**

| product | barrier (kcal/mol) |
|---|---|
| CCC1(/C=C\[SiH2]O)C=COC1 | 69.7 ± 0.8 |
| CCC1=CC=[SiH]OC1COC | 78.1 ± 2.1 |
| CC[C@]1(C)C=C[SiH2]O[C@H]1C=O | 88.0 ± 2.1 |


**C=C=C1CC(CBr)O1**

| product | barrier (kcal/mol) |
|---|---|
| C=C=C1CC(Br)CO1 | 49.9 ± 0.7 |
| C=C1C(=O)CC1CBr | 52.8 ± 2.1 |
| C=C=C1CCC(Br)O1 | 64.8 ± 0.6 |
| C=C[C-]1CC(CBr)=[O+]1 | 75.9 ± 0.6 |
| C=CC1=CC(CBr)O1 | 90.1 ± 0.6 |


**C/C(O)=C/N.C=CC/N=C/P**

| product | barrier (kcal/mol) |
|---|---|
| CC(O)(C=N)CCC/N=C/P | 29.5 ± 0.8 |
| C[C@H](C/N=C/P)[C@](C)(O)C=N | 32.7 ± 0.8 |
| C=C(O)[C@H](N)[C@H](C)C/N=C/P | 34.1 ± 0.8 |
| C[C@H](O)[C@@H](N)C/C=C/N=C/P | 40.4 ± 0.8 |


**CC/C=C(/C)CSC**

| product | barrier (kcal/mol) |
|---|---|
| C=C(C)CCC.C=S | 43.3 ± 0.6 |
| C.C=C/C(C)=C\SC | 81.5 ± 2.1 |
| CC[C@H]1CSC[C@H]1C | 91.9 ± 0.6 |


**OC(O)C1CCCC=N1**

| product | barrier (kcal/mol) |
|---|---|
| O[C@H]1O[C@H]2CCC[C@@H]1N2 | 42.1 ± 0.7 |
| O.O=CC1CCCC=N1 | 43.8 ± 0.6 |
| C1=NCCCC1.O=CO | 49.5 ± 0.6 |
| O.O/C=C1/CCCC=N1 | 64.3 ± 0.7 |
| C1=CN=CCC1.OCO | 77.9 ± 2.1 |


**C[C@H]1C[C@H](O)O1.NC1C=C1CBr**

| product | barrier (kcal/mol) |
|---|---|
| C[C@H]1C[C@H](O[C@]2(CBr)C[C@H]2N)O1 | 46.4 ± 0.8 |